Calculated reaction path (electronic energies, gas phase; machine-learned potential, ±0.6 kcal/mol)

FC(Cl)(SBr)N1C[SiH2]1 → F/C(=N/C[SiH2]Cl)SBr

12
reactant, positions in Å
F 1.46 1.71 0.43
C 0.57 1.04 -0.34
Cl -0.85 2.19 -0.58
S 1.12 0.90 -2.06
Br 2.72 -0.56 -1.85
N 0.26 -0.15 0.28
C -0.85 -1.03 -0.20
Si -0.75 -0.63 1.59
H -1.61 -0.51 -0.78
H -0.51 -1.96 -0.64
H -0.14 -1.51 2.58
H -1.71 0.35 2.13

12
transition state, 19.9 kcal/mol above the reactant
F 1.75 1.51 0.41
C 0.92 0.74 -0.25
Cl -1.02 2.03 -0.03
S 0.84 1.02 -1.99
Br 2.55 -0.26 -2.54
N 0.51 -0.32 0.39
C -0.61 -1.14 -0.12
Si -1.03 -0.26 1.43
H -1.02 -0.81 -1.07
H -0.37 -2.19 -0.08
H -0.55 -0.94 2.64
H -2.26 0.47 1.77

12
product, -41.8 kcal/mol relative to the reactant
F 2.81 0.48 -0.17
C 1.54 0.16 -0.37
Cl -1.39 2.07 0.43
S 0.86 0.84 -1.86
Br 2.47 0.41 -3.28
N 0.94 -0.51 0.50
C -0.43 -0.93 0.32
Si -1.60 0.20 1.25
H -0.73 -0.98 -0.73
H -0.52 -1.93 0.75
H -1.26 0.27 2.67
H -2.98 -0.24 1.04

Bond lengths, start to saddle to product (Å; atoms in order): C2–Cl3 1.84, 2.34, 3.59; N6–Si8 1.72, 1.87, 2.74; Cl3–Si8 3.55, 2.72, 2.05


CCN(C)C(Br)=C=N → C=[N+](CC)[C-](Br)C=N ([1,4] hydrogen shift)

17
reactant, positions in Å
C -0.81 -0.65 -2.16
C 0.08 -0.81 -0.94
N 0.20 0.44 -0.18
C -1.03 0.83 0.50
C 1.31 0.46 0.66
Br 3.01 0.68 -0.15
C 1.30 0.35 1.98
N 1.21 0.51 3.20
H -0.46 0.17 -2.78
H -0.78 -1.56 -2.76
H -1.85 -0.46 -1.90
H 1.08 -1.09 -1.26
H -0.30 -1.61 -0.29
H -1.36 0.08 1.23
H -0.86 1.77 1.01
H -1.81 0.97 -0.24
H 1.33 -0.35 3.73

17
transition state, 34.1 kcal/mol above the reactant
C -0.40 0.05 -2.46
C -0.18 -0.81 -1.23
N -0.10 -0.02 -0.01
C -1.17 0.10 0.87
C 1.05 0.27 0.65
Br 2.70 0.27 -0.22
C 0.92 0.26 2.05
N 1.48 0.91 2.99
H 0.44 0.74 -2.59
H -0.48 -0.57 -3.35
H -1.31 0.64 -2.35
H 0.74 -1.39 -1.32
H -1.01 -1.50 -1.09
H -0.34 -0.26 2.01
H -1.41 1.11 1.18
H -2.02 -0.53 0.64
H 1.34 0.45 3.88

17
product, +9.4 kcal/mol relative to the reactant
C -0.34 0.06 -2.40
C -0.20 -0.90 -1.23
N -0.25 -0.19 0.06
C -1.46 0.14 0.52
C 0.90 0.09 0.73
Br 2.49 0.35 -0.22
C 0.88 0.31 2.14
N 1.85 0.87 2.78
H 0.49 0.76 -2.43
H -0.35 -0.50 -3.34
H -1.27 0.62 -2.33
H 0.73 -1.45 -1.28
H -1.03 -1.61 -1.21
H -0.00 -0.11 2.63
H -1.54 0.86 1.31
H -2.31 -0.39 0.13
H 1.68 0.81 3.78

Bond lengths, start to saddle to product (Å; atoms in order): C4–H14 1.10, 1.45, 2.57; C7–H14 2.77, 1.37, 1.09


CCCCC1CCCO1 → CCC/C=C/CCCO

25
reactant, positions in Å
C 0.51 -2.59 1.98
C 1.19 -2.59 0.62
C 1.28 -1.21 -0.02
C -0.07 -0.65 -0.45
C 0.03 0.77 -0.98
C -1.31 1.35 -1.44
C -1.24 2.80 -0.98
C -0.46 2.65 0.32
O 0.51 1.65 0.05
H 0.51 -3.58 2.43
H 1.02 -1.91 2.66
H -0.53 -2.26 1.91
H 0.67 -3.27 -0.06
H 2.20 -3.00 0.73
H 1.75 -0.51 0.68
H 1.93 -1.25 -0.89
H -0.77 -0.64 0.39
H -0.50 -1.28 -1.22
H 0.76 0.80 -1.79
H -1.46 1.24 -2.51
H -2.13 0.84 -0.93
H -2.21 3.26 -0.84
H -0.66 3.40 -1.69
H -1.13 2.33 1.13
H 0.06 3.55 0.63

25
transition state, 68.5 kcal/mol above the reactant
C 0.60 -2.66 1.86
C 1.13 -2.71 0.43
C 1.39 -1.33 -0.17
C 0.13 -0.50 -0.29
C 0.11 0.68 -1.06
C -1.16 1.30 -1.54
C -1.28 2.72 -1.00
C -0.91 2.59 0.48
O 0.28 1.84 0.50
H 0.44 -3.66 2.25
H 1.30 -2.14 2.51
H -0.35 -2.13 1.91
H 0.42 -3.24 -0.21
H 2.06 -3.29 0.41
H 2.13 -0.81 0.45
H 1.85 -1.46 -1.15
H 0.10 0.56 0.61
H -0.82 -1.04 -0.25
H 1.03 1.04 -1.51
H -1.16 1.29 -2.64
H -2.00 0.69 -1.20
H -2.28 3.13 -1.14
H -0.56 3.37 -1.50
H -1.71 2.08 1.02
H -0.75 3.57 0.94

25
product, +11.5 kcal/mol relative to the reactant
C 0.66 -2.74 1.69
C 1.11 -2.84 0.24
C 1.37 -1.48 -0.39
C 0.12 -0.66 -0.58
C 0.06 0.49 -1.24
C -1.19 1.31 -1.44
C -1.13 2.70 -0.80
C -1.04 2.68 0.72
O 0.23 2.28 1.20
H 0.49 -3.73 2.12
H 1.41 -2.24 2.29
H -0.27 -2.18 1.78
H 0.37 -3.37 -0.35
H 2.03 -3.43 0.19
H 2.08 -0.93 0.24
H 1.86 -1.60 -1.36
H 0.40 1.40 0.86
H -0.80 -1.06 -0.15
H 0.97 0.90 -1.67
H -1.37 1.42 -2.51
H -2.05 0.76 -1.03
H -2.03 3.25 -1.08
H -0.28 3.25 -1.20
H -1.83 2.04 1.13
H -1.19 3.68 1.11

Changing bonds at start, saddle and product (Å; atoms numbered as listed): C4–H17 1.09, 1.39, 2.52; C5–O9 1.44, 1.95, 3.03; O9–H17 2.64, 1.30, 0.96